Lowest calculated barriers found (electronic energies, gas phase; relative to separate molecules; products apart, ions in contact; closed-shell steps only)

reaction, barrier, reaction energy (kJ/mol)
CC1=CC1CN.NPC#CCO >> C[C@@]1(OCC#CPN)C[C@@H]1CN  180 ± 4  -168 ± 4
CC1=CC1CN.NPC#CCO >> CC1=C([C@@H](C#[PH]N)CO)[C@H]1CN  294 ± 9  53 ± 4
C=CC(F)(Br)C(=O)F >> O=C(F)/C(F)=C\CBr  185 ± 9  -17 ± 2
C=CC(F)(Br)C(=O)F >> C=CC1(Br)OC1(F)F  237 ± 2  100 ± 2
C=CC(F)(Br)C(=O)F >> FC1=CCOC1(F)Br  268 ± 2  35 ± 2
C=CC(F)(Br)C(=O)F >> C=C=C(Br)C(=O)F.F  335 ± 2  84 ± 2
N=NC1=[C-][NH+]=CC1F >> N=NC1=C(F)CN[C]1  113 ± 3  -94 ± 2
N=NC1=[C-][NH+]=CC1F >> [N-]=NC1=C[NH+]=CC1F  114 ± 9  -116 ± 9
N=NC1=[C-][NH+]=CC1F >> N=NC1[C]NC=C1F  119 ± 2  -60 ± 3
N=NC1=[C-][NH+]=CC1F >> N=NC1=CN=CC1F  203 ± 2  -218 ± 2
C/N=C(\Cl)C(Br)CN >> C/N=C1\NCC1Br.Cl  154 ± 2  95 ± 2
C/N=C(\Cl)C(Br)CN >> C=N.CN/C(Cl)=C\Br  209 ± 2  143 ± 2
C/N=C(\Cl)C(Br)CN >> C/N=C(\Cl)CC=[NH2+].[Br-]  218 ± 2  25 ± 2
C/N=C(\Cl)C(Br)CN >> Br.C=N/C(Cl)=C/CN  256 ± 2  105 ± 2
C/N=C(\Cl)C(Br)CN >> Br.C=N/C(Cl)=C\CN  264 ± 2  106 ± 2
C/N=C(\Cl)C(Br)CN >> CN/C(Cl)=C(/Br)CN  281 ± 2  51 ± 2
C/N=C(\Cl)C(Br)CN >> C/N=C(\Cl)CBr.C=N  429 ± 2  106 ± 2
C[C@@H]1CC(=O)[C@@H](C=O)C(F)=N1 >> C=O.CC1=NC(F)=CC(=O)C1  231 ± 3  90 ± 3
C[C@@H]1CC(=O)[C@@H](C=O)C(F)=N1 >> C.O=CC1=C(F)N=CCC1=O  304 ± 3  81 ± 3
C[C@@H](Cl)[C@@H](C)PCl >> C/C=C/C.ClPCl  165 ± 2  46 ± 2
C[C@@H](Cl)[C@@H](C)PCl >> C/C=C(\C)PCl.Cl  235 ± 2  68 ± 2
C[C@@H](Cl)[C@@H](C)PCl >> C=CC(C)PCl.Cl  243 ± 2  84 ± 2
C[C@@H](Cl)[C@@H](C)PCl >> CC(C)C(Cl)PCl  244 ± 2  8 ± 2
C[C@@H](Cl)[C@@H](C)PCl >> CP[C@@H](Cl)[C@@H](C)Cl  317 ± 2  68 ± 2
CC1=C(CS)[C@@](C)(N)[C@H](S)C1 >> CC1=CC(S)C(C)=C1CS.N  239 ± 3  51 ± 3
CC1=C(CS)[C@@](C)(N)[C@H](S)C1 >> C[C@]1(N)[C@H]2C[C@](C)(S2)[C@H]1CS  276 ± 9  37 ± 3
CC1=C(CS)[C@@](C)(N)[C@H](S)C1 >> CC(C)=C(CS)C(C)(N)C=S  324 ± 3  104 ± 3
CC1=C(CS)[C@@](C)(N)[C@H](S)C1 >> C=C1C(CS)=C(C)CC1S.N  325 ± 3  59 ± 3
CC1=C(CS)[C@@](C)(N)[C@H](S)C1 >> C[C@H]1C[C@@H](S)[C@]2(C)N[C@]12CS  335 ± 3  50 ± 3
CC1=C(CS)[C@@](C)(N)[C@H](S)C1 >> CC(=N)/C(CS)=C(/C)CCS  412 ± 3  66 ± 3
CC#CN(CS)C(C)C >> C=S.CC=C=NC(C)C  109 ± 3  43 ± 3
CC#CN(CS)C(C)C >> CC#C[NH+](C[S-])C(C)C  143 ± 3  115 ± 3
CC#CN(CS)C(C)C >> C=CC.CC=C=NCS  236 ± 3  50 ± 3
C#C[C@@](C)(N)[C@@](C)(CC)OC >> C/C=C(/C)OC.C=C=C(C)N  259 ± 3  68 ± 3
C#C[C@@](C)(N)[C@@](C)(CC)OC >> CC[C@]1(OC)CC[C-]2[NH2+][C@]21C  335 ± 3  119 ± 3
C#C[C@@](C)(N)[C@@](C)(CC)OC >> C#CC(C)N.C=C(CC)OC  407 ± 3  75 ± 3
C#C[C@@](C)(N)[C@@](C)(CC)OC >> C#CC(C)=N.CCC(C)OC  430 ± 3  59 ± 3
O=C1C=NCC(=S)O1.SN1CCCO1 >> [O-]C1=C[NH+](C2CCON2S)CC(=S)O1  172 ± 9  69 ± 4
CON1CC(C)CS1 >> CO/N=C\C(C)CS  214 ± 9  -7 ± 2
CCC(F)(Cl)C(=O)F >> C/C=C(\F)C(=O)F.Cl  252 ± 2  56 ± 2
CCC(F)(Cl)C(=O)F >> C/C=C(/F)C(=O)F.Cl  259 ± 2  67 ± 2
CCC(F)(Cl)C(=O)F >> C/C=C(\Cl)C(=O)F.F  279 ± 2  34 ± 2
CCC(F)(Cl)C(=O)F >> CCC(F)(F)C(=O)Cl  288 ± 2  4 ± 2
CCC(F)(Cl)C(=O)F >> C/C=C(/Cl)C(=O)F.F  288 ± 2  48 ± 2
CCC(F)(Cl)C(=O)F >> C=C.O/C(F)=C(/F)Cl  312 ± 2  241 ± 2
CCC(F)(Cl)C(=O)F >> F.O=C(F)C1(Cl)CC1  333 ± 2  74 ± 2
CCC(F)(Cl)C(=O)F >> CC(F)(CCl)C(=O)F  346 ± 2  -9 ± 2
CCC(F)(Cl)C(=O)F >> F.O=C1CCC1(F)Cl  352 ± 2  115 ± 2